Addition, calculated (gas phase, electronic energies; relative to separate molecules; closed-shell steps only; ±0.8 kcal/mol)

reaction energy in kcal/mol
C=CNC(O)O.N[C@@]12C[C@@H]1N2 → N[C@@]12C[C@@H]1N2CCNC(O)O: -14
C[SiH](Br)C#N.Cc1cnc(=O)oc1 → CC1=CN([Si](C)(Br)C#N)C(=O)OC1: -46
C=CNC(O)O.N[C@@]12C[C@@H]1N2 → OC(O)NCCN[C@@]12C[C@@H]1N2: -13
CN[SiH2]C#N.SC1C=NCO1 → CN[SiH2]C(=N)[C@@H]1N=CO[C@@H]1S: -3
N=C1CC=CN1.O=CC12[CH-][S+]1O2 → N=C1C[C@@H]([C@@H](O)C23[CH-][S+]2O3)C=N1: -15
CCC(N)(O)O.N=CCOCO → CCC(O)(O)NNCCOCO: 9